Loss of methylamine, calculated barrier and reaction energy (gas phase, no zero-point energy; products apart; closed-shell steps only; from a machine-learned potential)

barrier, reaction energy in kcal/mol
C=N[C@](N)(C[C@H](C)O)NC>>C=NC(=N)CC(C)O.CN  57.1 ± 0.7  16.4 ± 0.7
C/C(=C/S)CCN>>C=C(C)C=S.CN  61.4 ± 2.1  21.1 ± 0.5
C=N[C@](N)(C[C@H](C)O)NC>>C=N/C(N)=C\C(C)O.CN  75.6 ± 0.7  20.0 ± 0.7
C[C@H](N)[C@@](C)(S)CN>>CC(=S)C(C)N.CN  69.8 ± 0.6  21.9 ± 0.6
CCC(O)(CNC)NC>>CCC(=O)CNC.CN  39.0 ± 0.6  11.2 ± 0.6
C=NC/C(C)=C(/Cl)SNC>>C=N/C=C(\C)C(=S)Cl.CN  44.9 ± 0.7  5.2 ± 0.7
CNCCO[SiH3]>>C=CO[SiH3].CN  69.5 ± 0.4  17.1 ± 0.4
C/C=C(\N=O)C(F)SNC>>C/C=C(\N=O)C(F)=S.CN  52.9 ± 0.7  10.7 ± 0.7
C=NC/C(C)=C(/Cl)SNC>>C=NCC(=C)C(=S)Cl.CN  61.4 ± 0.7  12.0 ± 0.7
C=C(C)C(=O)C(C)NC>>C=CC(=O)C(=C)C.CN  65.3 ± 0.6  21.0 ± 0.6